Lowest calculated barriers found (gas phase, no zero-point energy; products apart; closed-shell steps only)

From COCOCCl

| product | barrier (kcal/mol) | reaction energy (kcal/mol) | kind |
|---|---|---|---|
| C=O.COCCl | 57.6 ± 0.4 | 16.4 ± 0.4 | loss of formaldehyde |
| C1COCO1.Cl | 66.3 ± 0.5 | 3.8 ± 0.4 | loss of hydrogen chloride |
| COC.O=CCl | 70.9 ± 0.4 | 8.7 ± 0.4 |  |
| CCl.COC=O | 86.5 ± 0.5 | -9.4 ± 0.4 | loss of chloromethane |
| C.C=O.O=CCl | 93.6 ± 0.4 | 12.4 ± 0.4 |  |
| COCCOCl | 97.4 ± 2.0 | 41.3 ± 0.4 |  |
| CCOOCCl | 120.0 ± 0.4 | 48.2 ± 0.4 |  |

---

From C=C1CC(=C)C(=N)S1

| product | barrier (kcal/mol) | reaction energy (kcal/mol) | kind |
|---|---|---|---|
| C=C(S)CC(=C)C#N | 64.6 ± 0.6 | 6.6 ± 0.6 |  |
| N=C=C1CCC(=S)C1 | 68.2 ± 0.6 | 13.9 ± 0.6 | [3,3] sigmatropic shift |
| C=C(C#N)CC(C)=S | 71.3 ± 0.6 | 3.4 ± 0.6 |  |
| C=C1C=C([CH2-])[SH+]C1=N | 80.3 ± 0.6 | 64.6 ± 0.6 | hydrogen shift |
| N=C1S[C@@]23CC[C@@]12C3 | 85.2 ± 2.1 | 44.9 ± 0.6 |  |
| C#CCC(=C)C(=N)S | 87.9 ± 2.1 | 35.7 ± 0.6 |  |
| C=CCC(=C)SC#N | 103.0 ± 0.6 | 13.9 ± 0.6 |  |

---

From CSC(C=O)/C=C/Cl

| product | barrier (kcal/mol) | reaction energy (kcal/mol) | kind |
|---|---|---|---|
| C=S.O=C/C=C\CCl | 41.4 ± 0.6 | 26.4 ± 0.6 |  |
| C=S.O=C/C=C/CCl | 45.3 ± 0.6 | 23.8 ± 0.6 |  |

---

From CC(=O)COCOCCC#N

| product | barrier (kcal/mol) | reaction energy (kcal/mol) | kind |
|---|---|---|---|
| C=C(C)O.N#CCCOC=O | 59.1 ± 0.8 | -2.9 ± 0.8 |  |
| C=O.CC(=O)COCCC#N | 77.1 ± 0.8 | 15.9 ± 0.8 | loss of formaldehyde |
| CC(=O)C=O.COCCC#N | 80.1 ± 0.8 | 13.1 ± 0.8 |  |
| C.N#CCCOCOC=C=O | 90.6 ± 0.8 | 38.6 ± 0.8 | loss of methane |
| CC(=O)COCOCC=C=N | 94.4 ± 0.8 | 28.3 ± 0.8 |  |